Computed reactions, easiest found (electronic energies, gas phase; reactants and products apart; closed-shell steps only; from a machine-learned potential)

**NCCNCCO**

| product | barrier (kcal/mol) | reaction energy (kcal/mol) |
|---|---|---|
| C=CN.NCCO | 72.3 ± 0.5 | +12.3 ± 0.5 |
| C=CNCCN.O | 74.1 ± 0.5 | +7.8 ± 0.5 |
| C=O.CNCCN | 82.4 ± 0.5 | +20.3 ± 0.5 |
| C=N.CNCCO | 105.4 ± 0.5 | +22.2 ± 0.5 |

---

**CCC(C)(CF)CC=N**

| product | barrier (kcal/mol) | reaction energy (kcal/mol) |
|---|---|---|
| C/C=C(/C)CF.C=CN | 56.0 ± 0.7 | +25.0 ± 0.6 |
| C=C(CC)CF.C=CN | 56.9 ± 0.7 | +25.9 ± 0.6 |
| C=C(CC)CC=N.CF | 90.9 ± 0.7 | +25.3 ± 0.6 |
| C/C(=C\C=N)CF.CC | 102.4 ± 0.6 | +19.9 ± 0.6 |
| C#N.CCC(C)(C)CF | 102.8 ± 0.7 | +7.4 ± 0.6 |

---

**CCC(C)/C(F)=C1/CCOC1**

| product | barrier (kcal/mol) | reaction energy (kcal/mol) |
|---|---|---|
| C/C=C(\F)C1CCOC1.C=C | 60.2 ± 0.8 | +26.6 ± 0.8 |
| C=C(CC=O)[C@H](F)[C@@H](C)CC | 75.2 ± 2.1 | -0.2 ± 0.8 |
| CC/C(C=O)=C(\F)C(C)CC | 91.7 ± 2.1 | -4.3 ± 0.8 |

---

**C#C/C(O)=N\O.CNC(=O)NF**

| product | barrier (kcal/mol) | reaction energy (kcal/mol) |
|---|---|---|
| CN/C(=N/F)O/C=C/C(O)=N\O | 40.0 ± 0.8 | -20.2 ± 0.8 |
| C/N=C(/NF)O/C=C/C(O)=N\O | 50.2 ± 0.8 | -11.4 ± 0.8 |
| C=C(O/C(=N\C)NF)/C(O)=N\O | 53.0 ± 0.8 | -5.3 ± 0.8 |

---

**C=CC(=O)F.OC1NCNN1**

| product | barrier (kcal/mol) | reaction energy (kcal/mol) |
|---|---|---|
| O=C(F)CCN1CNC(O)N1 | 36.5 ± 0.8 | -19.7 ± 0.8 |
| O=C(F)CC[C@H]1NN[C@H](O)N1 | 78.6 ± 0.8 | -26.6 ± 0.8 |

---

**CC(O)C1(Cl)COC1**

| product | barrier (kcal/mol) | reaction energy (kcal/mol) |
|---|---|---|
| C[C@H](O)[C@@]1(CCl)CO1 | 62.6 ± 0.6 | -0.2 ± 0.6 |
| CC(O)=C1COC1.Cl | 63.4 ± 0.6 | +19.0 ± 0.6 |
| C[C@H]1OC[C@@]1(Cl)CO | 70.0 ± 0.6 | -1.4 ± 0.6 |
| C=C(Cl)C(C)O.C=O | 71.8 ± 0.6 | +11.0 ± 0.6 |
| CC=O.ClC1COC1 | 93.5 ± 0.6 | +18.1 ± 0.6 |
| C.O=CC1(Cl)COC1 | 94.8 ± 2.1 | +16.6 ± 0.6 |